Computed reactions, easiest found (electronic energies, gas phase; products apart; machine-learned potential, ±0.6 kcal/mol)

# CCN(OC)C(N)=O
  CCN(OC)C(=N)O   Ea = 52 kcal/mol   ΔE = 16 kcal/mol  ([1,3] hydrogen shift)
  C=O.CC/N=C(\N)O   Ea = 56 kcal/mol   ΔE = -6 kcal/mol  (loss of formaldehyde)
  C/C=N/C(N)=O.CO   Ea = 64 kcal/mol   ΔE = -17 kcal/mol  (loss of methanol)
  C/C=N\C(N)=O.CO   Ea = 64 kcal/mol   ΔE = -15 kcal/mol  (loss of methanol)
  C=C.CO/N=C(/N)O   Ea = 68 kcal/mol   ΔE = 34 kcal/mol  (loss of ethylene)
  CON1CCC1(N)O   Ea = 87 kcal/mol   ΔE = 30 kcal/mol